Isomers by computed energy, kJ/mol (gas phase, no zero-point energy; best shapes found; ±1.7 kJ/mol)

CCO[C@H]1CO[C@H](C)[C@H]1O  0
CC[C@]1(O)[C@@H](C)O[C@H]1CO  19
C/C=C(\O)C(CO)OCC  31